Isomers, calculated energies in kJ/mol (gas phase, electronic energies; best shapes found)

| isomer | energy |
|---|---|
| N=C/C(O)=C/F | 0 |
| [NH2+]=C/C([O-])=C/F | 70 ± 2 |
| OC1=CNC1F | 96 ± 2 |
| OC1(CF)C=N1 | 108 ± 2 |

| isomer | energy |
|---|---|
| CS(=O)(=O)OCCCC=O | 0 |
| CS(=O)(=O)OCC/C=C/O | 39 ± 3 |
| C=S(=O)(O)OCCCC=O | 192 ± 3 |
| CS1(=O)(O)OC=CCCO1 | 234 ± 3 |

| isomer | energy |
|---|---|
| C[C@@H]1C(=N)CC[C@]1(C)Br | 0 |
| C[C@@H]1CC[C@](C)(Br)C1=N | 5 ± 3 |
| C[C@@H]1N[C@]12CC[C@]2(C)Br | 154 ± 3 |
| C[C@H](Br)CCC1=N[C@H]1C | 165 ± 3 |
| CC[C@](C)(Br)C1=N[C@H]1C | 166 ± 3 |
| C/C=[NH+]/[C-]1CCC1(C)Br | 245 ± 3 |

| isomer | energy |
|---|---|
| CC(Br)(/C=N/S)CC#N | 0 |
| C/C(=C/C#N)C(Br)NS | 21 ± 3 |
| CC(Br)(/C=[NH+]/[S-])CC#N | 39 ± 3 |
| C[C@@]1(Br)CC(=N)[C@H]1N=S | 152 ± 9 |

| isomer | energy |
|---|---|
| C/C=N\CCC(=O)NC | 0 |
| CC/N=C\CC(=O)NC | 17 ± 3 |
| CNC1(O)CC=NCC1 | 37 ± 3 |
| CN1[C@@H]2C[C@@]1(O)CCN2 | 86 ± 3 |
| CN[C@@]12CCN[C@@H](C1)O2 | 88 ± 3 |

| isomer | energy |
|---|---|
| COCCCc1ccc(F)cc1 | 0 |
| CO[C@@H]1CCC2=CCC(F)=C[C@@H]21 | 71 ± 4 |
| CO[C@@H]1CC[C@@]12C=CC(F)=CC2 | 145 ± 4 |
| COC[C@@H]1C[C@]12C=C[C@@H](F)C=C2 | 164 ± 4 |

| isomer | energy |
|---|---|
| CC(=O)OCCCN=[N+]=[N-] | 0 |
| CC(=O)OCC/C=N/N=N | 43 ± 3 |
| CC(=O)OCC/C=N\N=N | 53 ± 3 |

| isomer | energy |
|---|---|
| COC1=N[C@@H](C=S)C[C@]1(N)Cl | 0 |
| COC1=N[C@H]2CSN[C@]1(Cl)C2 | 4 ± 3 |
| COC1=[N+]=C(C[S-])CC1(N)Cl | 197 ± 9 |

| isomer | energy |
|---|---|
| COCCCN[N+](=O)[O-] | 0 |
| COCCC/N=[N+](\[O-])O | 36 ± 3 |
| COCCCO[N+](=N)[O-] | 70 ± 3 |

| isomer | energy |
|---|---|
| CNC(=C=O)C1(O)C=NOC1 | 0 |
| CN1CNOCC(=O)C1=C=O | 4 ± 3 |
| CN(C=C=O)C1NOCC1=O | 38 ± 3 |
| CN1C(=C=O)[C@@]2(O)CON[C@@H]12 | 75 ± 3 |
| CONC1C(=O)C(=C=O)N1C | 92 ± 3 |
| C=N[C@@H]1NOC[C@]1(O)C#CO | 144 ± 3 |